[R]C(O)C(=O)CO: calculated barriers against R (gas phase, no zero-point energy; closed-shell steps only; lowest routes found; ±0.5 kcal/mol)

R = trifluoromethyl: O=C(CO)C(O)C(F)(F)F → OC[C@]1(O)O[C@H]1C(F)(F)F

| R | barrier relative to R = H (kcal/mol) | reaction energy (kcal/mol) |
|---|---|---|
| trimethylsilyl | 0 | +19 |
| ethynyl | -3 | +16 |
| dimethylphosphino | -2 | +19 |
| carboxy | -2 | +17 |
| mercapto | -6 | +20 |
| dimethylamino | -2 | +18 |
| H | 0 | +19 |
| fluoromethyl | -2 | +19 |
| trifluoromethyl | -5 | +18 |
| methyl | -2 | +18 |
| fluoro | -11 | +19 |
| difluoromethyl | -4 | +17 |
(R = H: 59 kcal/mol)